Calculated relative energies of isomers, kcal/mol (gas phase, no zero-point energy; best shapes found; ±0.6 kcal/mol)

| isomer | energy |
|---|---|
| CC/C=C/N(C)B(C)C | 0.0 |
| CB(C)N(C)CC1CC1 | 11.8 |
| CCC1C=[N+](C)[BH-](C)C1 | 14.4 |
| C=CC/C=[N+](/C)[BH-](C)C | 37.4 |
| C=[N+](/C=C/CC)[BH-](C)C | 37.9 |
| C[BH-](C)/[N+](C)=C\C1CC1 | 40.4 |